Calculated reactions (electronic energies, gas phase; relative to separate molecules; closed-shell steps only; from a machine-learned potential, ±0.7 kcal/mol)

CP(C)[CH3:3].N#C/C=C/[C:1]#[N:2] → CP(C)[CH2:3][C:1](/C=C/C#N)=[NH:2] (addition): broken C3–H4; formed C1–C3, N2–H4; barrier 96 kcal/mol, ΔE -12 kcal/mol